Computed reactant, transition state and product (electronic energies, gas phase; machine-learned potential, ±0.6 kcal/mol)

CC[C@@](O)(S)[C@H](O)F → CCC(=S)C(O)F.O (loss of water)

17
reactant, positions in Å
C -1.8 -0.0 1.3
C -1.1 -0.3 -0.0
C 0.3 0.2 -0.0
O 0.3 1.6 0.2
S 1.3 -0.6 1.2
C 1.0 -0.0 -1.4
O 1.2 -1.3 -1.7
F 2.2 0.7 -1.4
H -2.8 -0.4 1.2
H -1.3 -0.5 2.1
H -1.9 1.0 1.5
H -1.0 -1.4 -0.2
H -1.6 0.1 -0.8
H 1.1 2.0 -0.0
H 2.5 -0.0 0.9
H 0.4 0.4 -2.2
H 1.6 -1.7 -0.9

17
transition state, 39.1 kcal/mol above the reactant
C -1.7 -0.0 1.4
C -1.1 -0.2 -0.0
C 0.4 -0.0 -0.0
O 0.7 1.4 0.4
S 1.4 -0.8 1.2
C 1.0 -0.2 -1.5
O 1.4 -1.5 -1.7
F 2.0 0.8 -1.7
H -2.8 -0.2 1.3
H -1.3 -0.7 2.1
H -1.6 1.0 1.7
H -1.3 -1.2 -0.4
H -1.5 0.5 -0.7
H 1.3 1.8 -0.3
H 1.3 0.9 1.2
H 0.2 -0.0 -2.2
H 1.9 -1.7 -0.8

17
product, 9.3 kcal/mol relative to the reactant
C -1.6 -0.2 1.5
C -1.0 -0.3 0.1
C 0.3 -0.9 -0.1
O 0.5 2.4 0.5
S 1.3 -1.5 1.1
C 0.9 -0.7 -1.5
O 2.0 -1.5 -1.8
F 1.2 0.6 -1.7
H -2.6 0.2 1.5
H -1.5 -1.2 2.0
H -0.9 0.5 2.0
H -1.7 -1.0 -0.5
H -1.1 0.7 -0.4
H 1.0 2.1 -0.3
H 1.0 3.2 0.7
H 0.1 -0.9 -2.3
H 2.4 -1.7 -0.9

Changing bonds at start, saddle and product (Å; atoms numbered as listed): C3–O4 1.40, 1.54, 3.35; S5–H15 1.34, 1.73, 4.70; O4–H15 2.86, 1.16, 0.96


C/C(S)=C(\CCl)C(N)O → C/C([S-])=C(\CCl)C([NH3+])O ([1,5] hydrogen shift)

19
reactant, positions in Å
C -1.5 -0.1 -2.0
C -0.5 0.4 -0.9
S 0.0 2.1 -1.3
C -0.1 -0.3 0.1
C -0.5 -1.7 0.4
Cl -1.8 -1.8 1.6
C 0.7 0.4 1.3
N 2.0 0.8 0.8
O 0.1 1.5 1.9
H -2.0 -1.0 -1.6
H -2.2 0.7 -2.2
H -1.0 -0.4 -2.9
H 1.2 2.0 -0.6
H 0.3 -2.2 0.8
H -0.8 -2.2 -0.5
H 0.8 -0.4 2.1
H 2.6 1.1 1.6
H 2.5 -0.0 0.3
H -0.1 2.1 1.2

19
transition state, 7.2 kcal/mol above the reactant
C -1.4 -0.1 -2.0
C -0.5 0.4 -1.0
S 0.2 2.0 -1.3
C -0.1 -0.3 0.1
C -0.6 -1.7 0.4
Cl -1.9 -1.7 1.7
C 0.7 0.3 1.2
N 1.9 0.9 0.6
O 0.1 1.4 1.9
H -2.0 -1.0 -1.7
H -2.1 0.7 -2.3
H -0.9 -0.3 -2.9
H 1.4 1.6 -0.3
H 0.2 -2.3 0.8
H -1.0 -2.2 -0.4
H 1.0 -0.4 2.0
H 2.4 1.5 1.3
H 2.5 0.2 0.2
H -0.4 1.9 1.2

19
product, 6.6 kcal/mol relative to the reactant
C -1.4 -0.1 -2.0
C -0.5 0.4 -0.9
S 0.0 2.1 -1.2
C -0.2 -0.3 0.2
C -0.6 -1.7 0.4
Cl -1.9 -1.8 1.7
C 0.7 0.4 1.2
N 2.0 0.9 0.6
O 0.1 1.5 1.9
H -2.0 -1.0 -1.7
H -2.2 0.6 -2.3
H -0.9 -0.3 -2.9
H 1.6 1.5 -0.2
H 0.2 -2.3 0.8
H -1.0 -2.2 -0.4
H 0.9 -0.3 2.0
H 2.5 1.4 1.3
H 2.5 0.1 0.2
H -0.3 2.0 1.1

Bond lengths, start to saddle to product (Å; atoms in order): S3–H13 1.35, 1.67, 1.93; N8–H13 2.08, 1.25, 1.10


CC[C@H]1CNN[C@H]1O → CCC(C=O)CNN

20
reactant, positions in Å
C 0.1 -0.2 2.5
C -0.3 0.7 1.3
C -0.5 -0.1 0.0
C -1.0 0.8 -1.1
N -0.5 0.1 -2.4
N 0.4 -1.0 -1.9
C 0.7 -0.7 -0.5
O 1.8 0.2 -0.4
H 1.1 -0.7 2.3
H -0.6 -1.0 2.6
H 0.2 0.3 3.4
H -1.3 1.2 1.6
H 0.4 1.5 1.2
H -1.2 -0.9 0.2
H -2.0 0.9 -1.2
H -0.5 1.8 -1.0
H 0.1 0.8 -2.9
H -0.1 -1.8 -2.0
H 1.0 -1.7 -0.1
H 2.5 -0.1 -1.1

20
transition state, 39.3 kcal/mol above the reactant
C -0.1 -0.2 2.6
C -0.3 0.7 1.4
C -0.5 -0.1 0.1
C -0.8 0.8 -1.1
N -0.5 -0.0 -2.3
N 0.7 -0.7 -1.9
C 0.8 -0.7 -0.3
O 1.9 -0.0 -0.3
H 0.9 -0.7 2.4
H -0.8 -1.0 2.7
H 0.0 0.3 3.5
H -1.3 1.3 1.6
H 0.5 1.4 1.3
H -1.3 -0.8 0.2
H -1.8 1.2 -1.2
H -0.1 1.7 -1.1
H -0.3 0.5 -3.1
H 0.7 -1.6 -2.4
H 0.9 -1.8 0.0
H 1.7 -0.1 -1.6

20
product, 10.2 kcal/mol relative to the reactant
C -0.4 -0.2 2.7
C -0.5 0.7 1.5
C -0.2 -0.1 0.2
C -0.4 0.8 -1.0
N -0.5 -0.0 -2.3
N 0.6 -0.8 -2.4
C 1.2 -0.7 0.2
O 2.2 0.0 0.3
H 0.6 -0.6 2.9
H -1.1 -1.0 2.7
H -0.7 0.4 3.6
H -1.5 1.1 1.4
H 0.2 1.5 1.5
H -0.9 -0.9 0.1
H -1.3 1.4 -0.9
H 0.5 1.5 -1.1
H -0.6 0.6 -3.0
H 0.4 -1.5 -3.1
H 1.3 -1.8 0.2
H 1.4 -0.3 -2.8

Bond lengths, start to saddle to product (Å; atoms in order): N6–C7 1.45, 1.55, 2.71; O8–H20 0.96, 1.39, 3.18; N6–H20 2.39, 1.20, 1.02